[R]C(CP(C)C)(OC)OC (loss of methanol): computed barriers for 5 substituents R (electronic energies, gas phase; products apart; closed-shell steps only; lowest routes found; machine-learned potential, ±3 kJ/mol)

R = formyl: COC(C=O)(CP(C)C)OC → CO.CO/C(C=O)=C/P(C)C

| R | barrier (kJ/mol) | reaction energy (kJ/mol) |
|---|---|---|
| formyl | 267 | 73 |
| H | 256 | 70 |
| methylthio | 247 | 75 |
| difluoromethyl | 293 | 73 |
| trifluoromethyl | 309 | 85 |